Computed reactions, easiest found (gas phase, no zero-point energy; relative to separate molecules; products apart, ions in contact; closed-shell steps only; machine-learned potential)

reactant: Br.COC(=O)OCCCO
product: COC(O)(Br)OCCCO
barrier: 16 ± 1 kcal/mol
reaction energy: +9 ± 1 kcal/mol

reactant: Br.COC(=O)OCCCO
product: COC(=O)Br.OCCCO
barrier: 33 ± 1 kcal/mol
reaction energy: +11 ± 1 kcal/mol

reactant: Br.COC(=O)OCCCO
product: CBr.O=C(O)OCCCO
barrier: 62 ± 1 kcal/mol
reaction energy: -7 ± 1 kcal/mol

reactant: Br.COC(=O)OCCCO
product: C[O+]=C=O.OCCCO.[Br-]
barrier: 81 ± 2 kcal/mol
reaction energy: +77 ± 2 kcal/mol

reactant: C/C=C\C1=CNCS1
product: C=[NH+]/C=C([S-])/C=C\C
barrier: 27 ± 1 kcal/mol
reaction energy: +20 ± 1 kcal/mol

reactant: C=C(N)C(S)Cl.FOCS
product: [NH2+]=C(CF)C(S)Cl.[O-]CS
barrier: 11 ± 1 kcal/mol
reaction energy: -11 ± 2 kcal/mol

reactant: C=CCOC(=O)OC.NO
product: C=CCOC(O)(OC)ON
barrier: 41 ± 1 kcal/mol
reaction energy: +3 ± 1 kcal/mol

reactant: C=C(C)COC(=O)OC.N
product: C=C(C)COC(N)(O)OC
barrier: 48 ± 1 kcal/mol
reaction energy: +9 ± 1 kcal/mol

reactant: C=C(C)COC(=O)OC.N
product: COC(=O)OCC(C)CN
barrier: 55 ± 1 kcal/mol
reaction energy: -14 ± 1 kcal/mol

reactant: C=C(C)COC(=O)OC.N
product: COC(=O)OCC(C)(C)N
barrier: 56 ± 1 kcal/mol
reaction energy: -18 ± 1 kcal/mol

reactant: C=C(C)COC(=O)OC.N
product: C=C(C)CN.COC(=O)O
barrier: 58 ± 1 kcal/mol
reaction energy: 0 ± 1 kcal/mol

reactant: C=C(C)COC(=O)OC.N
product: C=C(C)COC(=O)O.CN
barrier: 65 ± 1 kcal/mol
reaction energy: 0 ± 1 kcal/mol

reactant: CCOC(=O)OC.Cl
product: CCOC(O)(Cl)OC
barrier: 20 ± 1 kcal/mol
reaction energy: +12 ± 1 kcal/mol

reactant: CCOC(=O)OC.Cl
product: CCOC(=O)Cl.CO
barrier: 37 ± 1 kcal/mol
reaction energy: +14 ± 1 kcal/mol

reactant: CCOC(=O)OC.Cl
product: CCO.COC(=O)Cl
barrier: 37 ± 1 kcal/mol
reaction energy: +14 ± 1 kcal/mol

reactant: CC1(OCl)COC1
product: C=[O+]CC(C)=O.[Cl-]
barrier: 37 ± 2 kcal/mol
reaction energy: +24 ± 2 kcal/mol

reactant: CC1(OCl)COC1
product: CC(=O)COCCl
barrier: 43 ± 2 kcal/mol
reaction energy: -56 ± 1 kcal/mol

reactant: CC1(OCl)COC1
product: CC(O)(C=O)CCl
barrier: 52 ± 1 kcal/mol
reaction energy: -64 ± 1 kcal/mol

reactant: CC1(OCl)COC1
product: C=C1COC1.OCl
barrier: 64 ± 1 kcal/mol
reaction energy: +24 ± 1 kcal/mol

reactant: CC1(OCl)COC1
product: CC1(COCl)CO1
barrier: 71 ± 1 kcal/mol
reaction energy: +2 ± 1 kcal/mol

reactant: CC[C@@]1(F)C[C@@H]1ON
product: CCC(F)(C=O)CN
barrier: 44 ± 2 kcal/mol
reaction energy: -57 ± 1 kcal/mol

reactant: CC[C@@]1(F)C[C@@H]1ON
product: C/C=C1/CC1ON.F
barrier: 73 ± 1 kcal/mol
reaction energy: +23 ± 1 kcal/mol

reactant: CC[C@@]1(F)C[C@@H]1ON
product: CCC1=CC1ON.F
barrier: 76 ± 1 kcal/mol
reaction energy: +30 ± 1 kcal/mol

reactant: CC[C@@]1(F)C[C@@H]1ON
product: CCC1(F)CC1=O.N
barrier: 77 ± 1 kcal/mol
reaction energy: -18 ± 1 kcal/mol

reactant: CC[C@@]1(F)C[C@@H]1ON
product: CCC1(F)C=C1.NO
barrier: 79 ± 1 kcal/mol
reaction energy: +34 ± 1 kcal/mol